Retro-[2+2] cycloaddition, calculated (electronic energies, gas phase; closed-shell steps only)

barrier in kcal/mol
O=C1OC[C@H]1[C@H]1CN1 | C=CC1CN1.O=C=O | 42.7 ± 0.6
C[C@](F)(Cl)[C@H]1C=NO1 | C#N.CC(F)(Cl)C=O | 37.4 ± 2.1
C[C@]1(CS)CO[C@]1(O)CF | C/C(CS)=C(/O)CF.C=O | 56.1 ± 0.7
C[C@H]1CC2(CC2)[C@@H]1C | C=CC.CC=C1CC1 | 77.1 ± 2.0
O=C1OC[C@H]1[C@H]1CN1 | C=O.O=C=CC1CN1 | 58.5 ± 0.6
C/C=C(\C)C1(C)COC1 | C=C(C)/C(C)=C/C.C=O | 66.0 ± 0.4